Computed reactions and their energies (gas phase, electronic energies; products apart; ±0.6 kcal/mol)

Start: N#C[C@@H]1C(=O)NC(=O)[C@@H]1CN
→ N#C[C@@H]1C(=O)NC[C@H]1C(N)=O: energy change -1.6 kcal/mol
→ C=N.N#CC1C=C(O)NC1=O: energy change 48.7 kcal/mol
→ N#C[C@@H]1C(=O)N=C(O)[C@@H]1CN: energy change 15.8 kcal/mol
→ N#C[C@@H]1C(O)=NC(=O)[C@@H]1CN: energy change 16.8 kcal/mol
→ N#C[C@H]1[C@H]2CN[C@]1(O)NC2=O: energy change 15.5 kcal/mol

Start: C[C@@H]1C[C@H](N)[C@@](O)(F)O1
→ C[C@@H]1C[C@H](N)C(=O)O1.F: energy change 0.8 kcal/mol
→ C[C@@H](O)C[C@H](N)C(=O)F: energy change 2.0 kcal/mol
→ CC1CC(N)=C(O)O1.F: energy change 24.7 kcal/mol
→ C=CCC(N)C(O)(O)F: energy change 9.3 kcal/mol
→ C[C@@H]1C=C[C@@](O)(F)O1.N: energy change 17.2 kcal/mol
→ C/C=C/C(N)C(O)(O)F: energy change 7.6 kcal/mol
→ CC(CCN)OC(=O)F: energy change -0.4 kcal/mol